Easiest reactions found, calculated (gas phase, electronic energies; reactants and products apart)

C1=NC2=CC(=CO1)CS2
1. C=C1C=[O+]C=NC([S-])=C1; energy change -28.3 ± 2.1 kcal/mol   barrier 7.2 ± 2.1 kcal/mol
2. C1=C2CSC1=N[C@H]1O[C@@H]21; energy change 25.8 ± 2.1 kcal/mol   barrier 26.5 ± 2.1 kcal/mol
C[C@H](N)[C@H](C)OC[C@]1(C)NS1
1. C/C(CO[C@@H](C)[C@H](C)N)=[NH+]\[S-]; energy change -7.5 ± 0.8 kcal/mol   barrier 41.9 ± 2.1 kcal/mol
2. C/C(CO[C@@H](C)[C@H](C)N)=N/S; energy change -4.6 ± 0.8 kcal/mol   barrier 63.4 ± 2.2 kcal/mol
3. CNC(=S)CO[C@@H](C)[C@H](C)N; energy change -22.9 ± 0.8 kcal/mol   barrier 71.0 ± 2.1 kcal/mol
4. C.C[C@@H](C=N)OC[C@]1(C)NS1; energy change 21.4 ± 0.8 kcal/mol   barrier 90.7 ± 2.2 kcal/mol
5. C.C[C@H](N)[C@H](C)OCC1=NS1; energy change 29.9 ± 0.8 kcal/mol   barrier 102.2 ± 0.8 kcal/mol
6. CC1=NS1.CO[C@@H](C)[C@H](C)N; energy change 28.8 ± 0.8 kcal/mol   barrier 104.5 ± 0.8 kcal/mol
7. CC=N.CCOCC1(C)NS1; energy change 22.0 ± 0.8 kcal/mol   barrier 108.5 ± 0.8 kcal/mol
CCN(O)/C(O)=C\N
1. CC/N=C(\O)C=N.O; energy change -32.8 ± 0.6 kcal/mol   barrier 26.7 ± 2.1 kcal/mol
O=C1OC(=S)OC1Cl
1. O=C=S.O=CCl.[C-]#[O+]; energy change -7.0 ± 0.6 kcal/mol   barrier 39.6 ± 0.6 kcal/mol
2. O=C1OC1Cl.O=C=S; energy change 16.0 ± 0.6 kcal/mol   barrier 46.9 ± 0.6 kcal/mol
3. O=C1OS1.O=C=CCl; energy change 65.6 ± 0.6 kcal/mol   barrier 77.8 ± 2.1 kcal/mol
4. Oc1oc(=S)oc1Cl; energy change 23.2 ± 0.6 kcal/mol   barrier 86.8 ± 0.6 kcal/mol
C=NC(=S)Cl.N=C=NC=O
1. N=C1SC(Cl)=NCN1C=O; energy change -37.1 ± 0.7 kcal/mol   barrier 9.3 ± 0.7 kcal/mol
2. N=C=NC1CN=C(Cl)SO1; energy change -11.7 ± 0.7 kcal/mol   barrier 30.1 ± 0.7 kcal/mol
C=C(P)CCO.C=C1NCO1
1. CC1(CC(=P)CCO)NCO1; energy change -26.7 ± 0.8 kcal/mol   barrier 23.3 ± 0.8 kcal/mol
2. C=C1OCN1CC(P)CCO; energy change -17.9 ± 0.8 kcal/mol   barrier 54.4 ± 0.8 kcal/mol
CNC(O)(C(C)=O)C(=O)O
1. CN/C(O)=C(\C)O.O=C=O; energy change 4.6 ± 0.7 kcal/mol   barrier 34.0 ± 0.7 kcal/mol
2. CC(=O)C(=O)C(=O)O.CN; energy change 24.1 ± 0.7 kcal/mol   barrier 44.2 ± 0.7 kcal/mol
3. CNC(=O)C(C)=O.O.[C-]#[O+]; energy change 8.1 ± 0.7 kcal/mol   barrier 50.7 ± 0.7 kcal/mol
4. C=C([O-])C(O)([NH2+]C)C(=O)O; energy change 30.9 ± 0.7 kcal/mol   barrier 59.9 ± 0.7 kcal/mol
5. C/C(O)=C(/O)C(=O)O.C=N; energy change 23.1 ± 0.7 kcal/mol   barrier 61.5 ± 0.8 kcal/mol
6. C=C1OC(O)(O)C1(O)NC; energy change 32.1 ± 0.7 kcal/mol   barrier 63.3 ± 0.7 kcal/mol
7. C/N=C(/C(C)=O)C(=O)O.O; energy change 15.3 ± 0.7 kcal/mol   barrier 65.4 ± 0.7 kcal/mol
C/C(F)=C1/SC1=O
1. CC(F)=C=S.[C-]#[O+]; energy change 7.3 ± 0.5 kcal/mol   barrier 24.6 ± 0.5 kcal/mol
2. C=C(F)C(=S)C=O; energy change -2.4 ± 0.5 kcal/mol   barrier 48.5 ± 0.5 kcal/mol
3. C/C(F)=C1\OC1=S; energy change 27.0 ± 0.5 kcal/mol   barrier 49.7 ± 0.5 kcal/mol
4. C=C(F)C(S)=C=O; energy change -3.5 ± 0.5 kcal/mol   barrier 58.1 ± 0.5 kcal/mol
5. C=C(F)C1=C(O)S1; energy change 33.9 ± 0.5 kcal/mol   barrier 59.2 ± 0.5 kcal/mol
CC=C=C(/N=C(/C)CC)SC
1. C/C=C1/C(SC)=NC1(C)CC; energy change -15.3 ± 0.8 kcal/mol   barrier 29.9 ± 0.8 kcal/mol
2. C=S.CCC#C/N=C(/C)CC; energy change 28.0 ± 0.8 kcal/mol   barrier 44.8 ± 0.8 kcal/mol
3. C/C=C/C(=N\C1(C)CC1)SC; energy change -7.1 ± 0.8 kcal/mol   barrier 46.7 ± 2.1 kcal/mol
4. C=C(CC)/N=C(\C=C/C)SC; energy change -14.4 ± 0.8 kcal/mol   barrier 53.1 ± 0.8 kcal/mol
5. C=CC1=C(SC)N1C(C)CC; energy change 37.5 ± 0.8 kcal/mol   barrier 62.0 ± 0.8 kcal/mol
6. C=C(C)/N=C(SC)\C(C)=C\C; energy change -17.5 ± 0.8 kcal/mol   barrier 64.3 ± 0.9 kcal/mol
7. C=C.CC=C=C(/N=C/C)SC; energy change 30.2 ± 0.8 kcal/mol   barrier 84.2 ± 2.1 kcal/mol
8. C=CC(C)/N=C(\C=C\C)SC; energy change -12.7 ± 0.8 kcal/mol   barrier 84.6 ± 2.1 kcal/mol
CNSB(C)O.O=C/C=C/CF
1. CNSB(C)OC(/C=C\O)CF; energy change 2.2 ± 0.8 kcal/mol   barrier 35.2 ± 0.8 kcal/mol
2. CB(O)SN(C)C(C=O)CCF; energy change -10.1 ± 0.8 kcal/mol   barrier 54.3 ± 0.8 kcal/mol
3. CNSB(C)OC(C=O)CCF; energy change -6.6 ± 0.8 kcal/mol   barrier 62.2 ± 0.8 kcal/mol
CCC(S)OC(=N)Br
1. CCC=S.NC(=O)Br; energy change -0.8 ± 0.6 kcal/mol   barrier 18.9 ± 0.6 kcal/mol
2. C/C=C/S.NC(=O)Br; energy change 0.1 ± 0.6 kcal/mol   barrier 38.7 ± 0.6 kcal/mol
3. CCC(S)NC(=O)Br; energy change -19.6 ± 0.6 kcal/mol   barrier 43.2 ± 0.6 kcal/mol
4. Br.CCC(S)OC#N; energy change 21.3 ± 0.6 kcal/mol   barrier 43.2 ± 0.6 kcal/mol
5. CCC=S.N=C(O)Br; energy change 16.3 ± 0.6 kcal/mol   barrier 49.8 ± 0.6 kcal/mol
CO/C([SiH3])=C/OC=C=O
1. CO[C@]1([SiH3])C(=O)[C@H]2O[C@H]21; energy change 0.4 ± 0.6 kcal/mol   barrier 26.2 ± 0.6 kcal/mol
2. C#COC([SiH3])(C=O)OC; energy change 14.6 ± 0.6 kcal/mol   barrier 37.5 ± 0.6 kcal/mol
3. COC(=[SiH2])[C@H]1O[C@H]1C=O; energy change 9.7 ± 0.6 kcal/mol   barrier 44.7 ± 2.1 kcal/mol